Computed reactions, easiest found (electronic energies, gas phase; reactants and products apart; closed-shell steps only; machine-learned potential)

reactant: NC=C=NCCl.SC1C=CN1
product: NC#CN(CCl)[C@H]1C[C@@H](S)N1
barrier: 30.1 ± 0.8 kcal/mol
reaction energy: -20.8 ± 0.8 kcal/mol

reactant: NC=C=NCCl.SC1C=CN1
product: N=C/C(=N\CCl)[C@H]1C[C@@H](S)N1
barrier: 30.2 ± 0.8 kcal/mol
reaction energy: -43.2 ± 0.8 kcal/mol

reactant: NC=C=NCCl.SC1C=CN1
product: N=C/C(=N\CCl)[C@H]1C[C@H](S)N1
barrier: 30.2 ± 0.8 kcal/mol
reaction energy: -44.9 ± 0.8 kcal/mol

reactant: NC=C=NCCl.SC1C=CN1
product: NC/C(=N/CCl)SC1C=CN1
barrier: 39.5 ± 0.8 kcal/mol
reaction energy: -35.1 ± 0.8 kcal/mol

reactant: C#CC(C)(C=C=NC)CC#N
product: C#C/C(C)=C/C(N=C=C)=N/C
barrier: 46.0 ± 0.8 kcal/mol
reaction energy: +16.1 ± 0.8 kcal/mol

reactant: C#CC(C)(C=C=NC)CC#N
product: C=C=NC=C=C(C)C=C=NC
barrier: 54.5 ± 0.8 kcal/mol
reaction energy: +25.5 ± 0.8 kcal/mol

reactant: C#CC(C)(C=C=NC)CC#N
product: CN=C=CC1(C)C=C=NC=C1
barrier: 104.7 ± 2.2 kcal/mol
reaction energy: +29.2 ± 0.8 kcal/mol

reactant: C=CCC(C)C(C)C
product: C=CC.CC=C(C)C
barrier: 58.0 ± 0.3 kcal/mol
reaction energy: +19.6 ± 0.3 kcal/mol

reactant: C=CCC(C)C(C)C
product: C=CC.C=CC(C)C
barrier: 60.6 ± 0.3 kcal/mol
reaction energy: +22.6 ± 0.3 kcal/mol

reactant: C=CCC(C)C(C)C
product: CC1C[C@H](C)[C@@H](C)C1
barrier: 93.7 ± 0.4 kcal/mol
reaction energy: -18.4 ± 0.3 kcal/mol

reactant: C=CCC(C)C(C)C
product: CC1CCCC1(C)C
barrier: 99.9 ± 0.6 kcal/mol
reaction energy: -18.5 ± 0.3 kcal/mol

reactant: C=CCC(C)C(C)C
product: C[C@H]1CCCC[C@@H]1C
barrier: 105.8 ± 0.4 kcal/mol
reaction energy: -22.7 ± 0.3 kcal/mol

reactant: C[SiH2]C(C)(Cl)/C=N/N
product: C[SiH2]/C(C)=C\N=N.Cl
barrier: 39.5 ± 0.6 kcal/mol
reaction energy: +19.4 ± 0.6 kcal/mol

reactant: C[SiH2]C(C)(Cl)/C=N/N
product: C[SiH2]C(C)(Cl)C#N.N
barrier: 60.7 ± 0.6 kcal/mol
reaction energy: -16.0 ± 0.6 kcal/mol

reactant: C[SiH2]C(C)(Cl)/C=N/N
product: C[SiH2]C(C)(Cl)CN=N
barrier: 70.8 ± 0.6 kcal/mol
reaction energy: +6.5 ± 0.6 kcal/mol